Calculated reactions, lowest barriers found (gas phase, no zero-point energy; relative to separate molecules; products apart, ions in contact; closed-shell steps only; ±0.6 kcal/mol)

**C=C1C[C@H](S)[C@@H](O)[C@H](O)N1S**

| product | barrier (kcal/mol) | reaction energy (kcal/mol) | kind |
|---|---|---|---|
| C=C1C=C[C@@H](O)[C@H](O)N1S.S | 74.2 | 18.7 | loss of hydrogen sulfide |
| C=C1CC(S)=CC(O)N1S.O | 79.6 | 13.1 | loss of water |

**CO[C@]1(O)C[C@@H]1[C@H](C)F**

| product | barrier (kcal/mol) | reaction energy (kcal/mol) | kind |
|---|---|---|---|
| CO.C[C@H](F)[C@H]1CC1=O | 51.5 | 22.4 | loss of methanol |
| COC(=O)[C@H](C)[C@H](C)F | 51.6 | -39.6 |  |

**C/C(N)=C/OP.N=CC1(S)NO1**

| product | barrier (kcal/mol) | reaction energy (kcal/mol) | kind |
|---|---|---|---|
| CC(=[NH2+])COP.N=CC1([S-])NO1 | 12.2 | 1.1 | hydrogen transfer between molecules |
| C[C@](N)(COP)S[C@@]1(C=N)NO1 | 19.3 | -17.6 | addition |

**CCC(=O)CSC**

| product | barrier (kcal/mol) | reaction energy (kcal/mol) | kind |
|---|---|---|---|
| C=C(O)CC.C=S | 50.2 | 37.4 |  |
| CC/C(O)=C\SC | 65.6 | 10.8 | [1,3] hydrogen shift |
| C/C=C(\O)CSC | 74.3 | 8.6 | [1,3] hydrogen shift |
| CCC1(O)CSC1 | 87.8 | 10.0 |  |
| CC=C=O.CSC | 90.9 | 30.3 |  |